Calculated relative energies of isomers, eV (electronic energies, gas phase; best shapes found; machine-learned potential, ±0.02 eV)

BN(C=N)CCC  0.00
[BH3-]N1CCCC1=[NH2+]  0.13
[BH3-]/[N+](C=N)=C/CC  1.59
[BH3-]N=C=[NH+]CCC  1.64
[BH3-]N(C#[NH+])CCC  1.75

---

CC(=N)CC=C=CC#N  0.00
C=C(N)CCC#CC#N  0.11
C[C@@]12C[C@@H]1/C(=C\C#N)N2  0.17
C[C@@]1(N)C[C@@H]1C#CC#N  0.46
CC1(N)CC1=C=C=C=N  2.20

---

C=C1[C@H](C)OB[C@@H]1N  0.00
C[C@@H]1OB[C@@H]2N[C@@]21C  0.12
C=C1C=[NH+][BH2-]OC1C  0.18
C=CC(=C)C(N)BO  0.27
C=CC(C)OBC=N  0.62

---

CC1=NCC(=O)CC1  0.00
CC1=NCC(O)=CC1  0.31
C/N=C(/C)CC=C=O  1.19
CC1=CCC2(O)CN12  1.20

---

O=NOCOC(F)(F)F  0.00
O=[N+]([O-])COC(F)(F)F  0.20
[O-]/[N+](O)=C\OC(F)(F)F  0.91

---

NC1CCCNP1S  0.00
NCCCCNP=S  0.07
NP(S)C1CCCN1  0.19
CCCNP(S)C=N  0.80
N=CCCCNPS  0.96
N=CCCC(N)PS  1.24
N=CCCC[NH2+][P-]S  1.83
N[C-]1CCC[NH2+]P1S  2.88
[NH3+]C1[CH-]CCNP1S  3.31